Calculated barriers (electronic energies, gas phase; relative to separate molecules; ±0.6 kcal/mol)

From C=P.N=C=NCS
* N#CN(CP)CS, barrier 24.5 kcal/mol  (addition)
* N=C(CP)/N=C/S, barrier 28.6 kcal/mol  (addition)
* CPSCN=C=N, barrier 29.9 kcal/mol  (addition)
* C=P/C(N)=N\CS, barrier 38.9 kcal/mol  (addition)


From C=P.C[Si](C)(C)CN=C=N
* C[Si](C)(C)/C=N/C(=N)CP, barrier 23.4 kcal/mol  (addition)
* C[Si](C)(C)C/N=C1/CPN1, barrier 31.2 kcal/mol  ([2+2] cycloaddition)
* C[Si](C)(C)CN=C=NCP, barrier 36.9 kcal/mol  (addition)


From C=P.N#CCN=C=N
* CPN(C#N)CC#N, barrier 15.3 kcal/mol  (addition)
* CPN=C=NCC#N, barrier 34.2 kcal/mol  (addition)
* N=C=NC=C=NCP, barrier 35.2 kcal/mol  (addition)
* N=C=NCC12C[PH]1=N2, barrier 45.1 kcal/mol


From C=P.COC(=O)CN=C=N
* COC(=O)CN(C#N)PC, barrier 17.8 kcal/mol  (addition)
* C=P/C(N)=N\CC(=O)OC, barrier 41.9 kcal/mol  (addition)


From C=P.CCN=C=N
* CCN(C#N)PC, barrier 12.7 kcal/mol  (addition)
* CCN(C#N)CP, barrier 23.1 kcal/mol  (addition)
* C/C=N/C(=N)CP, barrier 24.4 kcal/mol  (addition)
* C=PN(C=N)CC, barrier 35.3 kcal/mol  (addition)


From C=P.CN=C=N
* CPN(C)C#N, barrier 13.5 kcal/mol  (addition)
* CN(C#N)CP, barrier 22.8 kcal/mol  (addition)
* C=NC(=N)PC, barrier 24.3 kcal/mol  (addition)
* C/N=C1\CPN1, barrier 25.4 kcal/mol  ([2+2] cycloaddition)
* CN1CPC1=N, barrier 34.0 kcal/mol  ([2+2] cycloaddition)


From C=P.N=C=NCCCl
* CPN(C#N)CCCl, barrier 14.8 kcal/mol  (addition)
* N#CN(CP)CCCl, barrier 24.8 kcal/mol  (addition)
* CPC(=N)/N=C/CCl, barrier 26.0 kcal/mol  (addition)
* N=C(CP)/N=C/CCl, barrier 27.6 kcal/mol  (addition)
* CPN=C=NCCCl, barrier 35.2 kcal/mol  (addition)
* C=PN/C=N/CCCl, barrier 38.6 kcal/mol  (addition)
* C=PN/C=N\CCCl, barrier 41.8 kcal/mol  (addition)


From C=P.N=C=NC[SiH3]
* CPN(C#N)C[SiH3], barrier 14.1 kcal/mol  (addition)
* N#CN(C[SiH3])CP, barrier 22.3 kcal/mol  (addition)
* CPC(=N)/N=C/[SiH3], barrier 25.5 kcal/mol  (addition)
* N=C=NC[SiH2]CP, barrier 33.9 kcal/mol  (addition)
* CPN=C=NC[SiH3], barrier 35.7 kcal/mol  (addition)
* C=NC(=N)CP[SiH3], barrier 36.0 kcal/mol


From C=P.N=C=NCN
* CPN(C#N)CN, barrier 17.1 kcal/mol  (addition)
* CPNCN=C=N, barrier 30.0 kcal/mol  (addition)
* CPN=C=NCN, barrier 34.0 kcal/mol  (addition)
* C=PN(C=N)CN, barrier 35.1 kcal/mol  (addition)


From C=P.N=C=NCCO
* CPN(C#N)CCO, barrier 17.1 kcal/mol  (addition)
* N=C(CP)/N=C\CO, barrier 27.8 kcal/mol  (addition)
* CPOCCN=C=N, barrier 29.9 kcal/mol  (addition)
* CPN=C=NCCO, barrier 36.9 kcal/mol  (addition)


From N=C=NCOC(F)(F)F.P
* N=C(P)NCOC(F)(F)F, barrier 51.9 kcal/mol  (addition)
* FC(F)(F)OC/N=C/NP, barrier 55.3 kcal/mol  (addition)
* N=CN(P)COC(F)(F)F, barrier 56.3 kcal/mol  (addition)


From C=CCCN=C=N.P
* CC(P)CCN=C=N, barrier 44.6 kcal/mol  (addition)
* N=C=NCCCCP, barrier 49.4 kcal/mol  (addition)
* C=CCCNC(=N)P, barrier 49.5 kcal/mol  (addition)